Lowest calculated barriers found (gas phase, electronic energies; reactants and products apart; closed-shell steps only)

reaction, barrier, reaction energy (kJ/mol)
C=C=CCC(=O)O.N>>C=C=CCC(N)(O)O,156 ± 2,7 ± 2
C=C=CCC(=O)O.N>>C=C=CCC(N)=O.O,175 ± 2,-1 ± 2
Clc1ccc(-c2ccon2)cc1>>Cl[C@@]12C=C[C@@]3(c4ccon4)[C@@H]1[C@@H]23,437 ± 4,323 ± 4
O=CC(O)CC(F)F>>O[C@@H]1O[C@@H]1CC(F)F,233 ± 2,66 ± 2
O=CC(O)CC(F)F>>O[C@@H]1O[C@H]1CC(F)F,236 ± 2,66 ± 2
O=CC(O)CC(F)F>>O=CCC(F)F.[C-]#[O+].[H][H],290 ± 2,117 ± 2
O=CC(O)CC(F)F>>F.O=CC(O)/C=C\F,290 ± 2,90 ± 2
O=CC(O)CC(F)F>>O/C=C(/O)CC(F)F,309 ± 2,32 ± 2
O=CC(O)CC(F)F>>O[C@@H]1C(C(F)F)[C@H]1O,318 ± 2,90 ± 2
O=CC(O)CC(F)F>>O.O=C=CCC(F)F,367 ± 3,55 ± 2
O=CC(O)CC(F)F>>CC(F)F.O=CC=O,414 ± 3,77 ± 2
O=CC(O)CC(F)F>>OCCC(F)F.[C-]#[O+],451 ± 3,4 ± 2
C#C/C(O)=C\O.F[C@@]12C[C@@H]1C2=S>>OC1=C=C[C@]2(S[C@H]1O)[C@H]1C[C@]12F,112 ± 4,-78 ± 4
C=C=CC=O.NN>>C=C=CC(O)NN,120 ± 2,-49 ± 2
C=C=Cc1cccs1.FB(F)F>>F[B-](F)(F)C1=CC2=[S+]C=CC2C1,116 ± 4,40 ± 4
C=C=Cc1cccs1.FB(F)F>>C=C1C2C=CC3([B-](F)(F)F)C1[S+]23,415 ± 4,127 ± 4
CSC(C)O>>CC=O.CS,208 ± 1,62 ± 2
CSC(C)O>>C=CO.CS,269 ± 2,100 ± 1
CSC(C)O>>C=CSC.O,312 ± 1,61 ± 1
CSC(C)O>>C[CH-][S+](C)O,340 ± 2,182 ± 1
CSC(C)O>>CSC(C)=O.[H][H],362 ± 2,58 ± 1
CSC(C)O>>C.CSC=O,369 ± 2,21 ± 1
CC/C(C)=N\C(Cl)=C=S>>C/C=C(C)/N=C(/Cl)C=S,107 ± 3,-25 ± 3
CC/C(C)=N\C(Cl)=C=S>>C=C(C)/N=C(/Cl)C(C)=S,256 ± 3,-40 ± 3
COC(=O)C(C=[SH+])C(C)(C)C>>COC(=O)[C@@H]([C+](C)C)[C@@H](C)S,192 ± 3,36 ± 3
N#Cc1ccc(CC(O)C(=O)O)cc1>>N#Cc1ccc(CC=O)cc1.O.[C-]#[O+],247 ± 4,124 ± 4
N#Cc1ccc(CC(O)C(=O)O)cc1>>N#Cc1ccc(CCO)cc1.O=C=O,338 ± 4,-14 ± 4
N#Cc1ccc(CC(O)C(=O)O)cc1>>N#CC1=CC[C@@]2(C=C1)C[C@H](C(=O)O)O2,346 ± 4,180 ± 4
N#Cc1ccc(CC(O)C(=O)O)cc1>>N#CC1=CC=C2C[C@@H](C(=O)O)O[C@@H]2C1,367 ± 4,107 ± 4
N#Cc1ccc(CC(O)C(=O)O)cc1>>Cc1ccc(C#N)cc1.O=CC(=O)O,409 ± 4,87 ± 4
C=C1[C@H](C)C=NC[C@@H]1C>>C=N[C@H]1C/C(=C\C)[C@@H]1C,279 ± 3,103 ± 3
C=C1[C@H](C)C=NC[C@@H]1C>>C=C=CC.C=N/C=C/C,337 ± 3,234 ± 3
C=C1[C@H](C)C=NC[C@@H]1C>>C#CC(C)C/N=C\CC,492 ± 3,149 ± 3
C=C=CC(C)C.N>>[CH2-]/C([NH3+])=C\C(C)C,154 ± 2,129 ± 2